Calculated reaction path (electronic energies, gas phase; ±2 kJ/mol)

C=CSC(C=C)CC → CC/C=C/CCC=S ([3,3] sigmatropic shift)

Reactant (Å):
C -1.32 1.39 -0.80
C -0.13 0.80 -0.87
C 0.33 -0.30 0.04
S 1.90 0.13 0.84
C 1.46 1.33 2.03
C 0.25 1.77 2.38
C 0.58 -1.61 -0.72
C -0.69 -2.15 -1.36
H -2.04 1.11 -0.05
H -1.60 2.17 -1.49
H 0.59 1.09 -1.63
H -0.41 -0.48 0.82
H 2.34 1.72 2.51
H 0.16 2.51 3.16
H -0.66 1.42 1.92
H 0.98 -2.34 -0.02
H 1.34 -1.43 -1.48
H -1.46 -2.33 -0.61
H -1.10 -1.45 -2.09
H -0.49 -3.09 -1.87

Transition state (Å), 124 kJ/mol above it:
C -1.00 1.62 0.34
C -0.29 0.73 -0.46
C -0.13 -0.60 -0.10
S 1.50 -0.33 1.59
C 1.32 1.31 1.87
C 0.08 1.86 2.15
C 0.55 -1.60 -0.99
C -0.43 -2.23 -1.97
H -1.85 1.24 0.90
H -1.07 2.65 0.03
H 0.40 1.12 -1.20
H -0.86 -1.01 0.60
H 2.12 1.97 1.54
H -0.01 2.93 2.29
H -0.63 1.24 2.68
H 1.01 -2.38 -0.38
H 1.36 -1.10 -1.53
H -1.24 -2.73 -1.44
H -0.87 -1.48 -2.62
H 0.07 -2.97 -2.59

Product (Å), at -9 kJ/mol:
C -0.35 1.44 0.92
C 0.09 0.36 -0.02
C -0.67 -0.67 -0.39
S 3.12 0.75 2.37
C 1.88 1.73 2.03
C 0.43 1.42 2.25
C -0.23 -1.76 -1.31
C -1.08 -1.86 -2.56
H -1.41 1.32 1.14
H -0.23 2.42 0.45
H 1.11 0.42 -0.38
H -1.69 -0.72 -0.02
H 2.08 2.70 1.58
H 0.02 2.19 2.91
H 0.33 0.46 2.73
H -0.27 -2.71 -0.77
H 0.82 -1.60 -1.57
H -2.13 -2.04 -2.31
H -1.03 -0.94 -3.14
H -0.75 -2.68 -3.20

Changing bonds at start, saddle and product (Å; atoms numbered as listed): C3–S4 1.82, 2.37, 4.90; C1–C6 3.56, 2.12, 1.54


S=C[C@@]12C[C@@H]1O2 → C=C(C=O)C=S

Reactant (Å):
S -2.07 -0.33 1.63
C -1.17 0.65 0.70
C 0.15 0.35 0.25
C 0.96 -0.89 0.02
C 0.54 -0.02 -1.12
O 0.95 1.22 -0.58
H -1.54 1.62 0.36
H 0.43 -1.82 0.14
H 2.00 -0.86 0.31
H -0.10 -0.12 -1.98

Transition state (Å), 73 kJ/mol above it:
S -1.89 -1.20 1.84
C -0.71 -0.11 1.48
C -0.27 0.03 0.17
C 0.10 -0.54 -1.08
C 0.72 0.83 -0.61
O 1.65 0.65 0.29
H -0.34 0.60 2.21
H -0.59 -0.34 -1.89
H 0.71 -1.44 -1.14
H 0.55 1.75 -1.15

Product (Å), at -219 kJ/mol:
S -1.00 -1.72 1.88
C -0.18 -0.42 1.36
C -0.03 0.00 -0.03
C -0.55 -0.65 -1.08
C 0.76 1.23 -0.29
O 1.27 1.90 0.58
H 0.31 0.23 2.08
H -0.39 -0.28 -2.09
H -1.13 -1.55 -0.95
H 0.86 1.51 -1.35

Bond lengths, start to saddle to product (Å; atoms in order): C3–O6 1.45, 2.02, 2.38; C4–C5 1.49, 1.57, 2.43